Calculated relative energies of isomers, kcal/mol (electronic energies, gas phase; best shapes found)

| isomer | energy |
|---|---|
| C[C@@]1(F)CCC[C@]1(S)Cl | 0.0 |
| CCCC(C)(F)C(=S)Cl | 12.7 ± 0.6 |
| C[C@@H]1C[C@](C)(F)[C@]1(S)Cl | 17.7 ± 0.6 |

| isomer | energy |
|---|---|
| N=C=C=NC1=CCNC1 | 0.0 |
| C=NCC(=C)N=C=C=N | 12.4 ± 0.6 |
| [NH-]C=C=NC1=CC[NH+]=C1 | 20.3 ± 2.1 |
| N=C1[C]N=C2CNCC12 | 22.3 ± 2.1 |
| N=C=C=N[C-]1C=C[NH2+]C1 | 33.2 ± 0.7 |

| isomer | energy |
|---|---|
| COC[C@@H]1CCC(=O)[C@@H]1Br | 0.0 |
| CCC(=O)/C(Br)=C\COC | 18.8 ± 0.7 |
| CCC(COC)C(Br)=C=O | 26.4 ± 0.7 |

| isomer | energy |
|---|---|
| CC(=O)CC1=CCCC1CF | 0.0 |
| C/C(O)=C/C1=CCCC1CF | 6.5 ± 0.8 |
| C[C@@H]1CC2=C(CF)CC[C@H]2O1 | 9.5 ± 0.8 |
| C[C@@]1(O)C[C@@]12C=CC[C@@H]2CF | 22.3 ± 0.8 |

| isomer | energy |
|---|---|
| C/C=C/[C@@H]1CC[C@H](CC)C1 | 0.0 |
| CCC1=CC[C@@H]1[C@H](C)CC | 20.8 ± 0.4 |
| CC=C=CCCC(C)CC | 27.2 ± 0.4 |

| isomer | energy |
|---|---|
| C=C1NC(=C)C(C)(C=O)S1 | 0.0 |
| C=C1N=C2COCC2(C)S1 | 2.6 ± 0.7 |
| C=C1NC2=COCC2(C)S1 | 9.9 ± 0.7 |
| CC1=C(/N=C2/CS2)COC1 | 24.5 ± 0.7 |
| CC1=N[C@@]23CO[C@@H]2[C@@]3(C)S1 | 25.3 ± 0.7 |